Partners for C#CCCC(=O)F: lowest computed barriers found (gas phase, no zero-point energy; relative to the pair in contact; products in contact; ±0.7 kcal/mol)

| partner | products | barrier (kcal/mol) | reaction energy (kcal/mol) |
|---|---|---|---|
| cyanomethanide | C#CC/C=C(\[O-])F.CC#N | 5 | -16 |
| acetaldehyde enolate | C#CC/C=C(/[O-])F.C=CO | 7 | 2 |
| methanethiolate | C#CC/C=C(\[O-])F.CS | 10 | 9 |
| nitrite | O=NO/C=[C-]/CCC(=O)F | 34 | 27 |
| bromide | [O-]C1(F)C=C(Br)CC1 | 34 | 14 |